Computed reactions and their energies (gas phase, no zero-point energy; products apart; closed-shell steps only; from a machine-learned potential, ±0.6 kcal/mol)

# O=C=C1NC12CN2
  [O-]C#CNC1=[NH+]C1   energy change +8.1 kcal/mol  (ring opening)
  O=C1[C@@H]2N1[C@]21CN1   energy change -6.9 kcal/mol
  NCC1=NC1=C=O   energy change -14.0 kcal/mol
  CNC1=NC1=C=O   energy change -17.4 kcal/mol

# CC(CCl)/C(Cl)=C/CO
  C=C(C)/C(Cl)=C/CO.Cl   energy change +15.7 kcal/mol  (loss of hydrogen chloride)
  CC(=C=CCO)CCl.Cl   energy change +29.6 kcal/mol  (loss of hydrogen chloride)
  C=C[C@@](O)(Cl)[C@H](C)CCl   energy change -3.1 kcal/mol  ([1,3] shift of a group)
  C=C=C(Cl)C(C)CCl.O   energy change +25.4 kcal/mol  (loss of water)
  C[C@@H](CCl)[C@@H](Cl)[C@@H]1CO1   energy change +10.7 kcal/mol
  C=C(Cl)C(C)CCl.C=O   energy change +20.0 kcal/mol  (loss of formaldehyde)

# S=C1CC2=NC1CCN2
  C=C.N=C1CC(=S)C=N1   energy change -22.9 kcal/mol  (retro-[4+2] cycloaddition)